Easiest reactions found, calculated (gas phase, electronic energies; closed-shell steps only; from a machine-learned potential)

C[C@H]1C=C[C@H](N)C(=S)C1
  C=C/C=C\C(N)C(=C)S   barrier 55 ± 1 kcal/mol, ΔE +24 ± 1 kcal/mol
  C[C@@H]1C[C@@]23S[C@H]1[C@@H]2[C@@H]3N   barrier 70 ± 2 kcal/mol, ΔE +63 ± 1 kcal/mol
  C[C@@H]1CC(=S)[C@H]1/C=C\N   barrier 80 ± 2 kcal/mol, ΔE +19 ± 1 kcal/mol